[R]C=NN ([1,2] hydrogen shift): calculated barriers against R (gas phase, no zero-point energy; closed-shell steps only; lowest routes found; machine-learned potential)

R = 4-methoxyphenyl: COc1ccc(/C=N\N)cc1 → COc1ccc(/C=[NH+]\[NH-])cc1

| R | barrier (kcal/mol) | reaction energy (kcal/mol) |
|---|---|---|
| amino | 64.2 ± 0.3 | +25.1 ± 0.3 |
| 4-methoxyphenyl | 66.6 ± 0.8 | +17.9 ± 0.8 |
| 4-pyridyl | 66.7 ± 0.6 | +16.9 ± 0.6 |
| H | 67.7 ± 0.2 | +20.7 ± 0.2 |
| mercapto | 68.0 ± 0.3 | +22.4 ± 0.3 |
| cyano | 72.0 ± 0.3 | +19.0 ± 0.3 |
| fluoro | 75.9 ± 0.3 | +31.0 ± 0.3 |